Lowest calculated barriers found (electronic energies, gas phase; products apart; closed-shell steps only; machine-learned potential, ±0.7 kcal/mol)

Reactions of C[C@@H]1CN(C(=O)ON)[C@@H]1C
→ C[C@@H]1CN([C@]2(O)NO2)[C@@H]1C: energy change +28.7 kcal/mol; Ea = 58.5 kcal/mol
→ C=CC(C)C/N=C(/O)ON: energy change +19.1 kcal/mol; Ea = 64.3 kcal/mol
→ C=CC(C)CNC(=O)ON: energy change -4.9 kcal/mol; Ea = 70.5 kcal/mol
→ C/C=C\C.C=NC(=O)ON: energy change +28.2 kcal/mol; Ea = 70.7 kcal/mol  (retro-[2+2] cycloaddition)
→ C[C-]1C[NH+](C(=O)ON)C1C: energy change +90.9 kcal/mol; Ea = 94.9 kcal/mol  (hydrogen shift)